Calculated relative energies of isomers, kcal/mol (electronic energies, gas phase; best shapes found; ±0.6 kcal/mol)

C[C@@H]1CNOC[C@@]1(C)F < C[C@@H]1CNOC[C@]1(C)F < C=C(C)C(C)(F)CON
0, 1, 17

NC1(CO)CCN=CS1 < NC1(C=O)CCNCS1 < NC12CCN(CS1)OC2 < N=C1CCN(CS)OC1 < NC1=CCN(CS)OC1 ≈ NC1=CON(CS)CC1
0, 2, 36, 44, 47, 47

CC1(CS)CCOC1 < CC/C(S)=C(/C)CO < CCOC/C(C)=C/S < CCOC/C=C(\C)S
0, 6, 14, 16

BOC(C)(N)CC < BOCC(C)(C)N < BO[CH-]C(C)(C)[NH3+]
0, 5, 77